Calculated reactions, lowest barriers found (electronic energies, gas phase; relative to separate molecules; products apart, ions in contact; closed-shell steps only; machine-learned potential)

CC(CO)(CC=O)CCO
- C[C@@]1(CCO)CO[C@H](O)C1: barrier 166 ± 2 kJ/mol, ΔE -24 ± 2 kJ/mol
- C/C(=C/O)CCO.C=CO: barrier 261 ± 2 kJ/mol, ΔE 109 ± 2 kJ/mol
- C=CC(C)(CO)CC=O.O: barrier 302 ± 2 kJ/mol, ΔE 55 ± 2 kJ/mol
- CC(C)(CCO)COC=O: barrier 345 ± 2 kJ/mol, ΔE -51 ± 2 kJ/mol
- C=O.CC(C)(CO)CC=O: barrier 398 ± 2 kJ/mol, ΔE 79 ± 2 kJ/mol
- C=O.CC(CC=O)CCO: barrier 414 ± 2 kJ/mol, ΔE 90 ± 2 kJ/mol

CNN(S)CN.N=NC(N)ON
- CNN(CN)SN/N=C/N.NO: barrier 177 ± 4 kJ/mol, ΔE -38 ± 4 kJ/mol

C=C[C@@H](N)[C@@H](C)F
- C=CC(N)C=C.F: barrier 248 ± 2 kJ/mol, ΔE 74 ± 2 kJ/mol
- C/C=C\N.C=CF: barrier 259 ± 2 kJ/mol, ΔE 100 ± 2 kJ/mol
- C/C=C/N.C=CF: barrier 265 ± 2 kJ/mol, ΔE 102 ± 2 kJ/mol
- C=CC(C)C=N.F: barrier 290 ± 2 kJ/mol, ΔE 46 ± 2 kJ/mol
- C=C.CC(F)C=N: barrier 332 ± 9 kJ/mol, ΔE 94 ± 2 kJ/mol
- C[C@@H]1N[C@H]1[C@@H](C)F: barrier 333 ± 2 kJ/mol, ΔE 34 ± 2 kJ/mol
- C[C@@H](F)[C@@H]1N[C@@H]1C: barrier 339 ± 9 kJ/mol, ΔE 45 ± 2 kJ/mol
- C=CC=N.CCF: barrier 450 ± 2 kJ/mol, ΔE 79 ± 2 kJ/mol

C#CC(=S)[C@@](C)(F)[C@@H](C)Cl
- C#C/C(S)=C(/C)F.C=CCl: barrier 212 ± 3 kJ/mol, ΔE 116 ± 3 kJ/mol
- C#CC(=S)C(C)(F)C=C.Cl: barrier 251 ± 3 kJ/mol, ΔE 84 ± 3 kJ/mol
- C#CC(=S)/C(C)=C(\C)Cl.F: barrier 265 ± 3 kJ/mol, ΔE 49 ± 3 kJ/mol
- C/C(F)=C(\C)Cl.C=C=C=S: barrier 271 ± 3 kJ/mol, ΔE 104 ± 3 kJ/mol
- C#CC(=S)C(=C)C(C)Cl.F: barrier 271 ± 3 kJ/mol, ΔE 56 ± 3 kJ/mol
- C=C(F)C(C)Cl.C=C=C=S: barrier 297 ± 3 kJ/mol, ΔE 109 ± 3 kJ/mol

O[C@@]12C[C@@H](O[C@@H](F)S1)O2
- O=CCC(O)=S.O=CF: barrier 121 ± 3 kJ/mol, ΔE -47 ± 3 kJ/mol
- FC=S.O=CCC(=O)O: barrier 130 ± 3 kJ/mol, ΔE -32 ± 3 kJ/mol

FC1=CNN1.OC/C=C/NBr
- OC[C@@H](/C=N/Br)[C@]1(F)CNN1: barrier 102 ± 4 kJ/mol, ΔE -183 ± 3 kJ/mol
- OC[C@@H](/C=N\Br)[C@@H]1NN[C@H]1F: barrier 143 ± 3 kJ/mol, ΔE -178 ± 3 kJ/mol

CC[C@@H](C(N)N)[C@](C)(S)Cl
- CC/C(=C(\C)S)C(N)N.Cl: barrier 161 ± 3 kJ/mol, ΔE 53 ± 3 kJ/mol
- C=C(S)C(CC)C(N)N.Cl: barrier 169 ± 3 kJ/mol, ΔE 58 ± 3 kJ/mol
- CCC(C(C)=S)C(N)N.Cl: barrier 174 ± 3 kJ/mol, ΔE 40 ± 3 kJ/mol
- CC[C@@H](C=N)[C@](C)(S)Cl.N: barrier 235 ± 3 kJ/mol, ΔE 50 ± 3 kJ/mol
- CC/C(=C(/C)S)C(N)[NH3+].[Cl-]: barrier 270 ± 3 kJ/mol, ΔE 4 ± 3 kJ/mol
- CC(=S)Cl.CCCC(N)N: barrier 327 ± 3 kJ/mol, ΔE 65 ± 3 kJ/mol

CC(C)C(F)SN
- CC(C)C=S=N.F: barrier 180 ± 2 kJ/mol, ΔE 133 ± 2 kJ/mol
- CC(C)=CSN.F: barrier 216 ± 2 kJ/mol, ΔE 47 ± 2 kJ/mol
- CC(C)[S+](N)[CH-]F: barrier 368 ± 2 kJ/mol, ΔE 219 ± 2 kJ/mol

CC[C@@]12S[C@@H](S[C@@H]1S)[C@@H](C)S2
- CC[C@]1(C=S)S[C@@H](S)[C@@H](C)S1: barrier 183 ± 3 kJ/mol, ΔE 73 ± 3 kJ/mol
- CC[C@@H]1S[C@@H](SC=S)[C@@H](C)S1: barrier 319 ± 3 kJ/mol, ΔE 45 ± 3 kJ/mol

C=C=C1C=NOC1N
- C=C=C(C=N)/C=N\O: barrier 185 ± 2 kJ/mol, ΔE 56 ± 2 kJ/mol
- CC#C/C=N\OC=N: barrier 227 ± 2 kJ/mol, ΔE 45 ± 2 kJ/mol
- C=C=C(C=N)CN=O: barrier 244 ± 2 kJ/mol, ΔE 108 ± 2 kJ/mol
- C=C=C(C=N)C(N)=O: barrier 252 ± 9 kJ/mol, ΔE -174 ± 2 kJ/mol
- C=C=C1[C]NOC1N: barrier 320 ± 2 kJ/mol, ΔE 147 ± 2 kJ/mol

CNC=C(C)C.OCCC(F)S
- CN[C@@H](OCC[C@H](F)S)C(C)C: barrier 149 ± 4 kJ/mol, ΔE -65 ± 4 kJ/mol
- CNCC(C)(C)OCCC(F)S: barrier 230 ± 4 kJ/mol, ΔE -60 ± 4 kJ/mol
- CN[C@@H](C(C)C)[C@H](CO)[C@@H](F)S: barrier 284 ± 4 kJ/mol, ΔE -61 ± 4 kJ/mol

C#CCC(C)(CC=C)OC
- C#C/C=C(\C)OC.C=CC: barrier 239 ± 2 kJ/mol, ΔE 64 ± 2 kJ/mol
- C=C=C.C=CCC(=C)OC: barrier 274 ± 2 kJ/mol, ΔE 90 ± 2 kJ/mol
- C#CCC1(OC)CCCC1: barrier 446 ± 2 kJ/mol, ΔE -60 ± 2 kJ/mol